Calculated reaction energies (gas phase, no zero-point energy; reactants and products apart; ±0.7 kcal/mol)

**CNC(C)(S)C(=O)C=O**
→ C[NH2+]C(C)([S-])C(=O)C=O: ΔE +6.0 kcal/mol  ([1,3] hydrogen shift)
→ CN[C@@]1(C)S[C@]1(O)C=O: ΔE +0.6 kcal/mol
→ C=O.CNC(C)=S.[C-]#[O+]: ΔE +6.0 kcal/mol
→ CNC(C)(S)[C]O.[C-]#[O+]: ΔE +45.4 kcal/mol  (loss of carbon monoxide)

**C=C(OC)C(S)(CN)CO**
→ C=O.CO/C(C)=C(\S)CN: ΔE +24.4 kcal/mol  (loss of formaldehyde)
→ CO[C@@]1(C)S[C@@]1(CN)CO: ΔE -1.7 kcal/mol
→ CO[C@@]1(C)OC[C@]1(S)CN: ΔE +5.8 kcal/mol
→ C=C(OC)/C(=C/O)CN.S: ΔE +13.0 kcal/mol  (loss of hydrogen sulfide)
→ C=C(OC)C(=S)CO.CN: ΔE +22.1 kcal/mol  (loss of methylamine)
→ C=C(OC)C(O)(CN)CS: ΔE -3.5 kcal/mol
→ C=C(OC)C(=S)CN.CO: ΔE +24.1 kcal/mol  (loss of methanol)
→ CO[C@@H]1COC[C@]1(S)CN: ΔE +0.4 kcal/mol

**S=NOC1NC12CC2**
→ N#SOC1NC12CC2: ΔE -23.0 kcal/mol  ([1,2] shift of a group)
→ C1=NC12CC2.O=NS: ΔE +24.0 kcal/mol
→ O=NSC1NC12CC2: ΔE -10.2 kcal/mol  ([1,3] shift of a group)
→ CCC1=NC1ON=S: ΔE -16.6 kcal/mol

**CC1=CB1CN.O=c1oocc1Br**
→ C#CC.NCB=O.O=C=C(Br)C=O: ΔE -55.5 kcal/mol
→ C#CC.NCB1OC=C(Br)C(=O)O1: ΔE -118.0 kcal/mol
→ C=C1B(CN)[C@@H]1O[C@H]1OOC=C1Br: ΔE +39.3 kcal/mol  (addition)